Calculated reactions, lowest barriers found (gas phase, no zero-point energy; products apart; closed-shell steps only; machine-learned potential)

Start: CCC1=CC(OC(C)(C)C)=[NH+]C1=O

| product | barrier (eV) | reaction energy (eV) | kind |
|---|---|---|---|
| CCC1=CC([OH+]C(C)(C)C)=NC1=O | 3.00 ± 0.04 | 2.01 ± 0.04 | [1,3] hydrogen shift |

Start: CC/C(NC)=C(/C)Cl

| product | barrier (eV) | reaction energy (eV) | kind |
|---|---|---|---|
| CC/C(=N\C)C(C)Cl | 2.48 ± 0.02 | -0.21 ± 0.02 | [1,3] hydrogen shift |
| C=C=C(CC)NC.Cl | 2.97 ± 0.02 | 1.33 ± 0.02 | loss of hydrogen chloride |

Start: C=CNCP1[C@@H](C)SC[C@H]1O

| product | barrier (eV) | reaction energy (eV) | kind |
|---|---|---|---|
| C/C=N/CP1[C@@H](C)SC[C@H]1O | 2.98 ± 0.03 | -0.18 ± 0.03 | [1,3] hydrogen shift |
| C[C@H]1SC[C@H]2OCCNCP21 | 3.10 ± 0.03 | -0.10 ± 0.03 |  |
| C=CNCP(C=O)C(C)SC | 3.86 ± 0.03 | 0.49 ± 0.03 |  |

Start: C=C(C)C1=CCO1

| product | barrier (eV) | reaction energy (eV) | kind |
|---|---|---|---|
| C=CC(=O)C(=C)C | 1.24 ± 0.01 | -1.05 ± 0.01 | ring opening |
| CC1=C2OCC2C1 | 2.69 ± 0.01 | 1.70 ± 0.01 | ring closure (ring of 4) |
| CC(C)=C1C=CO1 | 3.32 ± 0.01 | 0.10 ± 0.01 | [1,5] hydrogen shift |

Start: C=C1CC(=N)C(C)(N)C1=C

| product | barrier (eV) | reaction energy (eV) | kind |
|---|---|---|---|
| C=C1CC(=N)[C@]2(N)C[C@]12C | 3.24 ± 0.09 | 0.13 ± 0.03 |  |
| C=C(C)C(=C)C(C)(N)C#N | 4.12 ± 0.03 | 0.24 ± 0.03 |  |
| C=CC(=C)CC(=N)C(C)=N | 4.34 ± 0.03 | 0.46 ± 0.03 |  |

Start: C[C@H]1B[C@@H]2COC1=C2S

| product | barrier (eV) | reaction energy (eV) | kind |
|---|---|---|---|
| C[C@H]1B[C@@H]2C[C@]2(S)C1=O | 0.83 ± 0.09 | -3.70 ± 0.09 | [1,3] shift of a group |